Easiest reactions found, calculated (gas phase, no zero-point energy; reactants and products apart; closed-shell steps only)

From C/N=C(/CCO)C(C)=O

| product | barrier (kcal/mol) | reaction energy (kcal/mol) |
|---|---|---|
| C=N/C(CCO)=C(/C)O | 38.2 ± 0.6 | 4.3 ± 0.6 |
| C/N=C(/C)C(C)=O.C=O | 95.2 ± 0.6 | 20.5 ± 0.6 |

From C=C1OB2CC(ON2)S1

| product | barrier (kcal/mol) | reaction energy (kcal/mol) |
|---|---|---|
| C=CONB1OC(=C)S1 | 30.1 ± 0.6 | -14.8 ± 0.6 |
| C=C1O[B-]2([NH+]=O)CC2S1 | 37.4 ± 2.1 | 12.7 ± 2.1 |

From O=C1CPC(=O)C1=O

| product | barrier (kcal/mol) | reaction energy (kcal/mol) |
|---|---|---|
| O=C=PCC(=O)C=O | 51.2 ± 2.1 | -1.4 ± 0.6 |
| O=C=PCC=O.[C-]#[O+] | 54.4 ± 0.6 | -0.7 ± 0.6 |
| O=C=PCC(O)=C=O | 59.7 ± 0.6 | 17.8 ± 0.6 |
| O=CC(=O)C(=O)C=P | 64.9 ± 0.6 | 17.5 ± 0.6 |
| O=C=CPC(O)=C=O | 65.1 ± 0.6 | 20.2 ± 0.6 |
| O=C1PC=C(O)C1=O | 67.8 ± 0.6 | -7.2 ± 0.6 |

From N[C@@]1(S)[SiH2][C@@H]1F

| product | barrier (kcal/mol) | reaction energy (kcal/mol) |
|---|---|---|
| N/C(=C\F)[SiH2]S | 32.2 ± 0.5 | -46.2 ± 0.4 |
| N=C(S)[SiH2]CF | 49.9 ± 0.4 | -21.8 ± 0.4 |

From CC[C@@]12CN(O1)[C@@]2(C)CC

| product | barrier (kcal/mol) | reaction energy (kcal/mol) |
|---|---|---|
| C=NC(C)(CC)C(=O)CC | 21.4 ± 2.2 | -76.1 ± 0.7 |

From CCC1(C)CCCCO1

| product | barrier (kcal/mol) | reaction energy (kcal/mol) |
|---|---|---|
| C=C(CC)CCCCO | 68.7 ± 0.4 | 16.0 ± 0.4 |
| C/C=C(/C)CCCCO | 70.7 ± 0.4 | 15.0 ± 0.4 |
| CC/C(C)=C/CCCO | 84.8 ± 0.4 | 15.2 ± 0.4 |
| CCC(C)CCCC=O | 90.8 ± 2.1 | 5.0 ± 0.4 |
| C.CCC1=CCCCO1 | 94.1 ± 2.0 | 16.0 ± 0.4 |

From C#CC(=O)CN.CC1C=C1O

| product | barrier (kcal/mol) | reaction energy (kcal/mol) |
|---|---|---|
| C=C(OC1=CC1C)C(=O)CN | 52.2 ± 0.8 | -32.1 ± 0.8 |

From F[C@@H](S)[C@@H]1CC[C@H]1Cl

| product | barrier (kcal/mol) | reaction energy (kcal/mol) |
|---|---|---|
| F.S=C[C@@H]1CC[C@H]1Cl | 47.7 ± 0.6 | 13.0 ± 0.6 |
| Cl.FC(S)C1=CCC1 | 64.7 ± 0.6 | 25.5 ± 0.6 |
| Cl.F[C@@H](S)[C@H]1C=CC1 | 65.6 ± 0.6 | 25.1 ± 0.6 |
| C=C.FC(S)/C=C\Cl | 72.4 ± 2.1 | 31.9 ± 0.6 |
| F/C=C1/CCC1Cl.S | 77.3 ± 0.6 | 27.5 ± 0.6 |
| F[C@H]1[C@H](Cl)CC[C@@H]1S | 81.8 ± 0.6 | -14.9 ± 0.6 |

From Cc1cccp1C.OC(=S)N1CO1

| product | barrier (kcal/mol) | reaction energy (kcal/mol) |
|---|---|---|
| C=C1C(OC/N=C(/O)S)C=CP1C | 13.9 ± 0.9 | -48.9 ± 0.9 |
| C=C1[C@@H]([C@](O)(S)N2CO2)C=CP1C | 33.0 ± 1.0 | -1.5 ± 0.9 |

From FC1=COC(F)CC1

| product | barrier (kcal/mol) | reaction energy (kcal/mol) |
|---|---|---|
| F.FC1=COC=CC1 | 59.5 ± 0.6 | 16.7 ± 0.6 |
| C=C(F)C=O.C=CF | 60.9 ± 0.6 | 35.4 ± 0.6 |
| O=C[C@@]1(F)CC[C@@H]1F | 69.9 ± 2.1 | 13.1 ± 0.6 |
| O=CC(F)C/C=C/F | 79.1 ± 0.6 | 12.6 ± 0.6 |
| O=CC(F)C/C=C\F | 83.3 ± 0.6 | 12.4 ± 0.6 |
| O/C=C(/F)C/C=C/F | 83.5 ± 0.6 | 22.5 ± 0.6 |
| O=CCC/C(F)=C\F | 89.5 ± 0.6 | 13.2 ± 0.6 |
| F.FC1CC=C=CO1 | 95.4 ± 0.6 | 53.7 ± 0.6 |
| FCC1CC(F)=CO1 | 105.3 ± 0.6 | 14.7 ± 0.6 |

From CC1C=C(S)C1.O=C(Cl)C1CO1

| product | barrier (kcal/mol) | reaction energy (kcal/mol) |
|---|---|---|
| C[C@H]1C[C@@](S)(O/C(Cl)=C2\CO2)C1 | 45.9 ± 0.8 | 8.6 ± 0.8 |
| C[C@@H]1CC(S)=C1C[C@H](O)C(=O)Cl | 55.0 ± 2.2 | -42.7 ± 0.8 |

From C=CC(CF)/N=C/C=N

| product | barrier (kcal/mol) | reaction energy (kcal/mol) |
|---|---|---|
| C/C=C\CF.N#CC=N | 50.1 ± 0.6 | 6.7 ± 0.6 |
| FC[C@@H]1[C@H]2CNC=CN12 | 52.0 ± 0.7 | 3.0 ± 0.6 |
| C=C[C@@H](CF)N[C@H]1C=N1 | 52.3 ± 2.1 | 28.4 ± 0.6 |
| C=CC(=C)/N=C/C=N.F | 65.0 ± 0.6 | 7.4 ± 0.6 |
| C#C.N=CC/N=C/CF | 70.7 ± 0.6 | 42.6 ± 0.6 |